Computed reactions, easiest found (gas phase, electronic energies; products apart; from a machine-learned potential, ±0.5 kcal/mol)

# CC(N)(S)CC#N

| product | barrier (kcal/mol) | reaction energy (kcal/mol) | kind |
|---|---|---|---|
| CC([NH3+])([S-])CC#N | 31.1 | 19.1 | [1,3] hydrogen shift |
| CC(=N)CC#N.S | 43.8 | 15.4 | loss of hydrogen sulfide |
| C=C=N.CC(N)=S | 51.2 | 31.2 |  |
| C=C=N.CC(=N)S | 54.5 | 41.3 |  |
| CC1(N)CC(=N)S1 | 61.1 | 5.9 |  |
| C=C(N)S.C=C=N | 68.5 | 48.0 |  |
| CC#N.CC(N)=S | 68.8 | 3.3 |  |